Computed activation energies (gas phase, electronic energies; from a machine-learned potential)

Reactions of C#CC[CH+]c1ccccc1
  C#CC1CC12C=C[CH+]C=C2   barrier 21.4 ± 0.4 kcal/mol
  C#CCC1[C+]2C=CC1C=C2   barrier 81.9 ± 0.5 kcal/mol
  C#CC[CH+][C@@]12C=C[C@H]3[C@@H]1[C@H]32   barrier 82.3 ± 0.6 kcal/mol

---

Reactions of NC(=O)[CH+]c1ccccc1
  [NH2+]=C1C=C2C=CC=CC2O1   barrier 10.1 ± 0.7 kcal/mol
  NC(C#[O+])c1ccccc1   barrier 21.7 ± 0.7 kcal/mol
  N=C(O)[CH+]c1ccccc1   barrier 48.5 ± 0.7 kcal/mol
  N=C=O.[CH2+]c1ccccc1   barrier 68.8 ± 0.7 kcal/mol
  N=C1CC2=C[CH+]C=CC2O1   barrier 79.9 ± 2.1 kcal/mol

---

Reactions of C[Si](C)(C)[CH+]c1ccccc1
  C[Si]1(C)CCC2=C[CH+]C=CC21   barrier 29.9 ± 0.8 kcal/mol
  C[Si](C)(C)[c+]1cccccc1   barrier 51.6 ± 0.8 kcal/mol

---

Reactions of COC[CH+]c1ccccc1
  C/[O+]=C/Cc1ccccc1   barrier 11.5 ± 0.4 kcal/mol
  C=[O+]CCc1ccccc1   barrier 30.3 ± 0.5 kcal/mol
  C/[O+]=C\Cc1ccccc1   barrier 42.9 ± 0.4 kcal/mol
  C=[O+]C(C)c1ccccc1   barrier 72.5 ± 0.4 kcal/mol